Calculated barriers (electronic energies, gas phase; closed-shell steps only; from a machine-learned potential)

COC(=O)C(CCl)N=O

| product | barrier (kcal/mol) |
|---|---|
| COC(=O)/C=C/Cl.N=O | 44 ± 1 |
| COC(=O)/C(CCl)=N\O | 58 ± 1 |
| COC(=O)O/N=C/CCl | 58 ± 1 |
| COC1(O)ON=C1CCl | 58 ± 1 |
| C=C(N=O)C(=O)OC.Cl | 60 ± 1 |
| CO.O=C=C(CCl)N=O | 67 ± 1 |
| C=CN=O.COC(=O)Cl | 71 ± 1 |
| C=O.O=NC([C]O)CCl | 110 ± 1 |

C=CCCC(N)N=O

| product | barrier (kcal/mol) |
|---|---|
| NC1=NOCCCC1 | 39 ± 1 |
| C=CCCC=N.N=O | 51 ± 2 |
| C[C@H]1CC[C@H](N=O)N1 | 61 ± 1 |
| C=CCC/C(N)=N\O | 64 ± 1 |

N[C]C1=CC1

| product | barrier (kcal/mol) |
|---|---|
| N[C@H]1C2=C[C@@H]21 | 38 ± 1 |
| CC=C=C=N | 38 ± 1 |
| N=C=C1CC1 | 44 ± 1 |
| N=CC1=CC1 | 52 ± 1 |

C[C@H](S)[C@](C)(F)CN

| product | barrier (kcal/mol) |
|---|---|
| C/C(S)=C(\C)CN.F | 57 ± 1 |
| C=C(CN)C(C)S.F | 57 ± 1 |
| C=CC(C)(F)CN.S | 72 ± 1 |
| CC(F)CN.CC=S | 84 ± 1 |
| C.CC(F)(C=S)CN | 88 ± 2 |

CN/C(=C\O)OC(C)Cl

| product | barrier (kcal/mol) |
|---|---|
| C=CCl.CNC(=O)CO | 43 ± 1 |

CC#CC(COC(F)(F)F)N=O

| product | barrier (kcal/mol) |
|---|---|
| Cc1cc(COC(F)(F)F)no1 | 37 ± 1 |
| C=C=C1C(COC(F)(F)F)N1O | 55 ± 1 |
| CC#C/C(COC(F)(F)F)=N/O | 62 ± 1 |
| CC#CC(CF)N=O.O=C(F)F | 74 ± 1 |

N#CCCBC1CO1

| product | barrier (kcal/mol) |
|---|---|
| N#CCC[BH-]1C2C[O+]12 | 6 ± 1 |
| N#CCCBCC=O | 57 ± 2 |
| C1=NB(C2CO2)CC1 | 74 ± 1 |
| B1CCC(C2CO2)=N1 | 82 ± 1 |

CO/C(C=N)=C1\CN1

| product | barrier (kcal/mol) |
|---|---|
| CO/C(=C/N)C1=NC1 | 20 ± 1 |
| CO[C@]1(C=N)[C@@H]2CN21 | 68 ± 1 |
| CO/C(C=N)=C/C=N | 77 ± 2 |